Isomers, calculated energies in kcal/mol (gas phase, no zero-point energy; best shapes found)

CSC(=O)C(C)OC(C)=S  0.0
CCOC(=S)CC(=O)SC  2.0 ± 0.7
CS[C@@]1(O)CC(=S)O[C@@H]1C  2.7 ± 0.7

C/C(=C/SCl)C(=N)F  0.0
CC1=C(F)NSC1Cl  7.5 ± 0.6
CC1=C(F)N=[SH]C1Cl  39.0 ± 0.6

NC=C=C(C#CCl)C(=S)Br  0.0
NC#C/C(C#CCl)=C(\S)Br  4.4 ± 0.7
N=C=C1C(=C/Cl)/C1=C(/S)Br  8.1 ± 0.7
[NH2+]=C=C/C(C#CCl)=C(\[S-])Br  13.4 ± 0.7

CC(=[OH+])B(O)O  0.0
C=C([OH2+])B(O)O  18.6 ± 0.4
CC1([OH2+])OB1O  52.7 ± 0.4

N=CC1=CCN(N)C1  0.0
NN1CC2=CNC2C1  28.7 ± 0.6
C=C1C=[NH+]C1C[N-]N  60.4 ± 2.1

C/C=C(\P)N=N  0.0
CC1NN=C1P  1.6 ± 0.4
CC1NNC1=P  4.3 ± 0.4
CC1=[NH+][N-]C1P  26.5 ± 0.4

CC1OCC[Si](C)(C)O1  0.0
C[Si](C)(C)CCOC=O  19.5 ± 0.6
C[Si](C)(CC=O)CCO  32.7 ± 0.6

CSC(CO)C(C)=O  0.0
C=C(O)C(CO)SC  12.2 ± 0.6
CS[C@@H]1CO[C@@]1(C)O  15.5 ± 0.6

CCC1(C)C[SiH2]CC1=S  0.0
CCC1(C)C[SiH2]C=C1S  0.6 ± 0.6
C/C=C(\C)C[SiH2]CC=S  16.6 ± 0.6

FC/C(C=C=S)=C/Cl  0.0
FC/C(C#CS)=C/Cl  14.6 ± 0.6
FCC(S)=C=C=CCl  25.3 ± 0.6